Computed barriers for different R in [R]NC(=S)NC ([1,3] hydrogen shift) (electronic energies, gas phase; closed-shell steps only; lowest routes found; machine-learned potential, ±0.6 kcal/mol)

R = carboxymethyl: CNC(=S)NCC(=O)O → C[NH2+]/C([S-])=N/CC(=O)O

| R | barrier relative to R = H (kcal/mol) | reaction energy (kcal/mol) |
|---|---|---|
| 4-cyanophenyl | -7.9 | 19.8 |
| carboxymethyl | -1.0 | 26.0 |
| H | 0.0 | 26.0 |
| dimethylphosphino | 0.9 | 26.9 |
| methylthio | 1.3 | 25.8 |
| methoxycarbonyl | 9.6 | 35.6 |
(R = H: 46.6 kcal/mol)